Lowest calculated barriers found (gas phase, no zero-point energy; products apart; closed-shell steps only; ±0.6 kcal/mol)

reaction, barrier, reaction energy (kcal/mol)
C=NOC(=N)OCS>>C=NOC(N)=O.C=S,37.2,+2.7
C=NOC(=N)OCS>>C#N.NC(=O)OCS,38.0,-49.2
C=NOC(=N)OCS>>C=NOC(=N)O.C=S,50.6,+16.8
C=NOC(=N)OCS>>C#N.N=C(O)OCS,64.7,-26.1
C=NOC(=N)OCS>>C=NOC(=N)S.C=O,71.9,+24.6
C=NOC(C)C=C=S>>C#N.CC(O)C=C=S,57.8,-24.8
C=NOC(C)C=C=S>>C=CC=C=S.CN=O,58.9,+29.0
C=NOC(C)C=C=S>>C=NO.CC=C=C=S,64.7,+25.8
C=NOC(C)C=C=S>>CC=C=C=S.CN=O,65.1,+38.7